Calculated reactions, lowest barriers found (gas phase, electronic energies; reactants and products apart)

reaction, barrier, reaction energy (kJ/mol)
CC(=O)C(C)C.CO >> COC(C)(O)C(C)C  140 ± 1  -43 ± 1
CC(=O)C(C)C.CO >> C.COC(=O)C(C)C  267 ± 1  -67 ± 1
CC(=O)C(C)C.CO >> C.CC(C)C(=O)CO  366 ± 1  -28 ± 1
CC(=O)C(C)C.CO >> CC(C)[C]O.COC  464 ± 2  295 ± 1
CN=[N+]=[N-].O=CCC1CC1 >> CN1N=NOC1CC1CC1  96 ± 3  5 ± 3
CN=[N+]=[N-].O=CCC1CC1 >> CN1N=NC(CC2CC2)O1  136 ± 3  44 ± 3
CN=[N+]=[N-].O=CCC1CC1 >> C/N=N/N1CCC1CC=O  242 ± 3  -60 ± 3
CN=[N+]=[N-].O=CCC1CC1 >> COC(CC1CC1)N=[N+]=[N-]  301 ± 3  -39 ± 3
COO.CSC(C)=O >> CC(=O)S(C)=O.CO  139 ± 2  -139 ± 2
COO.CSC(C)=O >> COOC(C)(O)SC  152 ± 2  -13 ± 2